Calculated reactions, lowest barriers found (gas phase, electronic energies; reactants and products apart; closed-shell steps only)

From CBCCCl.CON1ON1C1CC1
- CB(O)CCCl.CO/N=N/C1CC1: reaction energy -5.44 ± 0.04 eV, activation energy 0.12 ± 0.04 eV

From FCON1C=NNC(Cl)=C1Br
- FCOC1N=[NH+][C-](Cl)C(Br)=N1: reaction energy -1.02 ± 0.04 eV, activation energy 0.35 ± 0.04 eV
- C#N.N=C(Cl)/C(Br)=N/OCF: reaction energy -0.37 ± 0.03 eV, activation energy 1.53 ± 0.03 eV

From O=C(F)C1CCCS1
- F.O=C=C1CCCS1: reaction energy 1.54 ± 0.02 eV, activation energy 2.74 ± 0.02 eV
- O/C(F)=C\CCC=S: reaction energy 1.61 ± 0.02 eV, activation energy 2.90 ± 0.02 eV
- C=CCC(S)C(=O)F: reaction energy 0.90 ± 0.02 eV, activation energy 3.47 ± 0.09 eV
- O/C(F)=C1\CCCS1: reaction energy 1.00 ± 0.02 eV, activation energy 3.53 ± 0.02 eV

From C/C=C/NC(CC)CC
- C/C=C\CC.CCC=N: reaction energy 0.74 ± 0.03 eV, activation energy 2.51 ± 0.03 eV
- CC/C=N/C(CC)CC: reaction energy -0.26 ± 0.03 eV, activation energy 2.78 ± 0.03 eV
- C/C=C/N=C\CC.CC: reaction energy 0.81 ± 0.03 eV, activation energy 4.49 ± 0.03 eV